Calculated relative energies of isomers, kcal/mol (gas phase, no zero-point energy; best shapes found; from a machine-learned potential, ±0.6 kcal/mol)

isomer,energy
C[C@H]1[C@@H]([SiH3])CO[C@@H]1O,0.0
C[C@H](C=O)[C@H]([SiH3])CO,8.6
C/C(=C\O)C([SiH3])CO,14.6

isomer,energy
CN[Si@](C)(N)[C@@H](C)C=N,0.0
CN[Si](C)(N)CCC=N,2.7
C=C(CN)[Si](C)(N)NC,8.5
C=C[C@@H](N)[Si@@](C)(N)NC,9.9
CN[Si@](C)(N)[C@H]1C[C@H]1N,11.5

isomer,energy
CC/C=C(\F)C(N)O,0.0
CCC[C@]1(F)O[C@H]1N,3.0
CCC[C@]1(F)N[C@@H]1O,10.3

isomer,energy
CON1C[SiH2]NC1=O,0.0
CONC[SiH2]N=C=O,4.8
CON1C[SiH2]N=C1O,15.6

isomer,energy
N#CC1NCNC1=O,0.0
N#COC1=CNCN1,47.4
C=[NH+][CH-]C(=N)OC#N,55.5
N#COC1=C[NH2+]C[N-]1,69.9

isomer,energy
CC(=N)C(S)CC(=O)O,0.0
C[C@@]12NO[C@H](O)C[C@@H]1S2,52.7
C=C1NO[C@H](O)C[C@@H]1S,57.5
C/C(=[NH+]/[O-])C(S)CC=O,58.9
C=C(NO)C(S)CC=O,64.1
C=C(NO)C(S)/C=C/O,74.5

isomer,energy
O=C[C@H]1C(=O)O[C@H]1F,0.0
O=C=CC(F)OC=O,1.4
O=C1OC(F)/C1=C/O,2.0

isomer,energy
NO/C1=N/C(=O)OCOCS1,0.0
NOC(=S)N=C1OCOCO1,12.6
NO/C(S)=N/[C@]12OCO[C@H]1O2,30.9

isomer,energy
C=NCC(=S)OC(=S)C=C=O,0.0
CN1CC(=S)OC(=C=C=O)S1,11.9
CN1CC(=O)SC(=O)C#CS1,13.2
CN1C=C(S)OC(=C=C=O)S1,22.0

isomer,energy
CC(=O)OCC=C=S,0.0
C=C1OCC(O)C1=S,6.7
C=C1OC(CO)C1=S,26.0
C[C@]12OC[C@H](O1)C2=S,28.1
CC(=C=S)OCC=O,30.7
C[C@@]12OC[C@]1(C=S)O2,39.8